Loss of carbon dioxide, calculated (gas phase, electronic energies; products apart; closed-shell steps only)

(barrier, reaction energy; eV)
O=C(O)C[SiH2]CCCl → C[SiH2]CCCl.O=C=O: 3.22 ± 0.02, -0.16 ± 0.02
CC(=O)CC[SiH2]CC(=O)O → C[SiH2]CCC(C)=O.O=C=O: 3.19 ± 0.03, -0.24 ± 0.03
C[SiH2]CC(=O)O → C[SiH2]C.O=C=O: 3.28 ± 0.02, -0.20 ± 0.02
O=C(O)CC[SiH2]c1ccc(F)cc1 → CC[SiH2]c1ccc(F)cc1.O=C=O: 3.40 ± 0.04, -0.19 ± 0.04